Isomers, calculated energies in kJ/mol (gas phase, no zero-point energy; best shapes found; from a machine-learned potential)

C=C=C[C@H](C)[C@H](C)BF < CC1=C[C@H](CF)[C@H](C)B1 < C=C[C@@H]1B[C@@H](C)[C@H]1CF < B[C@@H](C)[C@H](C=C=C)CF
0, 41 ± 3, 172 ± 3, 218 ± 3

NSC(=O)Cl < NOC(=S)Cl < SC1(Cl)NO1
0, 193 ± 1, 254 ± 1

COC1CNCC1=N < C=C(N)/C(=C\N)OC < C=C(N)C(C=N)OC < CO[C@@H]1C(=N)C[C@H]1N
0, 18 ± 2, 21 ± 2, 47 ± 2

CCC/C(C)=C1/SC(=O)C1=S < CCC/C(C)=C1\SC(=O)C1=S < CCCC1(C)SC2=C1SC2=O
0, 1 ± 3, 134 ± 3